Computed reactions, easiest found (electronic energies, gas phase; products apart, ions in contact; closed-shell steps only; ±0.03 eV)

C=C(C)[O+](P)[BH2-]C/C=N/CC
1. C=C1CC(NCC)C[BH2-][O+]1P; barrier 1.61 eV; reaction energy -0.39 eV


CC[C@@H](N)/N=C/[C@@H](C)Cl
1. C=C.CC(Cl)C/N=C/N; barrier 2.44 eV; reaction energy +0.82 eV  (loss of ethylene)
2. C/C=C/[NH+]=C(/N)CC.[Cl-]; barrier 2.68 eV; reaction energy -0.60 eV  (loss of chloride)
3. CC(Cl)C=N.CCC=N; barrier 2.86 eV; reaction energy +0.86 eV
4. CCC(N)N/C=C(\C)Cl; barrier 3.08 eV; reaction energy +0.22 eV  ([1,3] hydrogen shift)